Calculated reaction path (gas phase, no zero-point energy; from a machine-learned potential, ±0.7 kcal/mol)

N[C@@]1(C=O)NS[C@H]1Cl → N=C(N)C=O.S=CCl (retro-[2+2] cycloaddition)

13
reactant, positions in Å
N -0.34 -1.42 0.62
C -0.18 -0.18 -0.07
C 0.46 -0.46 -1.42
O 0.17 0.16 -2.41
N -1.48 0.50 -0.20
S -1.06 1.74 1.00
C 0.55 1.00 0.67
Cl 1.54 0.56 2.06
H -1.03 -1.30 1.35
H 0.52 -1.72 1.05
H 1.20 -1.28 -1.43
H -1.51 0.95 -1.11
H 1.17 1.61 0.02

13
transition state, 35.8 kcal/mol above the reactant
N -0.85 -1.56 0.57
C -0.52 -0.56 -0.28
C 0.41 -0.70 -1.35
O 0.56 0.20 -2.19
N -1.28 0.62 -0.21
S -0.82 1.49 1.19
C 0.88 1.33 0.84
Cl 1.95 1.89 2.06
H -1.29 -1.27 1.43
H -0.18 -2.30 0.67
H 0.98 -1.63 -1.39
H -1.06 1.16 -1.04
H 1.21 1.49 -0.18

13
product, -5.0 kcal/mol relative to the reactant
N -0.53 -1.37 -0.07
C -0.57 -0.37 -1.00
C -0.09 -0.77 -2.37
O -0.08 -0.00 -3.30
N -1.03 0.80 -0.74
S -0.64 1.06 2.50
C 0.92 1.26 2.74
Cl 1.68 2.76 3.13
H -0.66 -1.08 0.89
H 0.12 -2.12 -0.22
H 0.25 -1.81 -2.49
H -1.01 1.34 -1.60
H 1.66 0.47 2.66

Bond lengths, start to saddle to product (Å; atoms in order): C2–C7 1.57, 2.60, 4.34; N5–S6 1.77, 1.71, 3.27


COC1CCC(=C=C=CO)O1 → COC1CCC(=C=CC=O)O1 ([1,3] hydrogen shift)

21
reactant, positions in Å
C -1.62 -0.16 2.74
O -0.63 -1.01 2.18
C -0.93 -1.39 0.88
C 0.20 -2.27 0.37
C 1.23 -1.22 -0.07
C 0.33 -0.09 -0.50
C 0.64 0.94 -1.27
C 0.99 1.89 -2.03
C 1.33 2.90 -2.81
O 0.50 3.91 -3.19
O -0.94 -0.27 0.00
H -1.33 0.03 3.77
H -2.60 -0.65 2.73
H -1.68 0.78 2.19
H -1.93 -1.83 0.81
H -0.15 -2.85 -0.48
H 0.56 -2.94 1.15
H 1.85 -0.91 0.77
H 1.88 -1.55 -0.88
H 2.32 3.00 -3.23
H -0.36 3.76 -2.80

21
transition state, 51.7 kcal/mol above the reactant
C -1.85 -0.26 2.43
O -0.73 -1.03 2.05
C -0.82 -1.51 0.74
C 0.48 -2.20 0.40
C 1.38 -1.02 0.03
C 0.37 -0.00 -0.46
C 0.59 1.15 -1.05
C 0.79 2.37 -1.49
C 0.85 2.73 -2.86
O 0.79 4.00 -2.94
O -0.92 -0.44 -0.20
H -1.71 0.00 3.48
H -2.78 -0.83 2.32
H -1.92 0.65 1.83
H -1.73 -2.10 0.61
H 0.33 -2.85 -0.46
H 0.85 -2.78 1.24
H 1.90 -0.63 0.91
H 2.11 -1.26 -0.73
H 0.94 2.15 -3.78
H 0.75 3.93 -1.74

21
product, -17.6 kcal/mol relative to the reactant
C -1.96 -0.50 2.52
O -0.77 -1.10 2.03
C -0.82 -1.38 0.68
C 0.50 -2.00 0.26
C 1.37 -0.76 0.06
C 0.35 0.26 -0.38
C 0.57 1.42 -0.94
C 0.84 2.55 -1.57
C 0.89 2.59 -3.04
O 1.16 3.59 -3.67
O -0.92 -0.18 -0.10
H -1.82 -0.35 3.59
H -2.81 -1.15 2.35
H -2.13 0.46 2.03
H -1.71 -1.96 0.43
H 0.37 -2.53 -0.68
H 0.88 -2.68 1.02
H 1.82 -0.45 1.01
H 2.16 -0.88 -0.68
H 0.67 1.63 -3.55
H 1.04 3.47 -1.05

Bond lengths, start to saddle to product (Å; atoms in order): O10–H21 0.96, 1.20, 2.63; C8–H21 2.43, 1.58, 1.08


C=C[C@@]1([Si@@H](C)[C@H](N)F)CCN1 → C=C[C@@]1([Si@@H](C)C=N)CCN1.F (loss of hydrogen fluoride)

26
reactant, positions in Å
C 1.28 0.27 2.61
C 0.23 0.70 1.92
C 0.09 0.76 0.43
Si -1.08 -0.54 -0.28
C -1.76 -0.02 -1.93
C -0.08 -2.13 -0.52
N -0.92 -3.26 -0.63
F 0.86 -2.26 0.56
C -0.05 2.23 -0.06
C 1.45 2.16 -0.39
N 1.36 0.68 -0.37
H 2.18 -0.10 2.13
H 1.27 0.26 3.69
H -0.66 1.03 2.46
H -2.19 -0.86 0.66
H -2.46 0.81 -1.84
H -2.28 -0.86 -2.39
H -0.94 0.28 -2.59
H 0.55 -2.06 -1.41
H -1.52 -3.38 0.17
H -0.42 -4.11 -0.82
H -0.36 2.95 0.70
H -0.67 2.34 -0.94
H 2.06 2.58 0.41
H 1.76 2.57 -1.35
H 2.12 0.20 0.10

26
transition state, 33.3 kcal/mol above the reactant
C 0.87 -0.28 2.42
C -0.04 0.49 1.82
C -0.13 0.75 0.35
Si -1.30 -0.43 -0.51
C -1.81 0.08 -2.22
C -0.15 -1.95 -0.60
N -0.22 -2.92 0.24
F 2.08 -1.85 0.13
C -0.15 2.27 0.01
C 1.35 2.09 -0.32
N 1.11 0.65 -0.47
H 1.62 -0.81 1.84
H 0.85 -0.40 3.49
H -0.82 0.98 2.42
H -2.46 -0.90 0.30
H -2.51 0.92 -2.17
H -2.30 -0.73 -2.75
H -0.93 0.39 -2.78
H 0.67 -2.02 -1.31
H -0.88 -2.92 0.99
H 0.62 -3.49 0.33
H -0.41 2.94 0.82
H -0.73 2.51 -0.88
H 1.98 2.33 0.54
H 1.73 2.59 -1.21
H 1.79 -0.06 -0.17

26
product, 2.2 kcal/mol relative to the reactant
C 1.00 -0.06 2.39
C -0.01 0.55 1.78
C -0.12 0.85 0.32
Si -1.23 -0.40 -0.56
C -1.66 0.15 -2.28
C -0.19 -1.98 -0.60
N -0.12 -2.82 0.36
F 1.59 -4.82 0.31
C -0.33 2.37 0.02
C 1.17 2.41 -0.32
N 1.17 0.93 -0.45
H 1.88 -0.40 1.85
H 0.97 -0.26 3.45
H -0.88 0.84 2.36
H -2.43 -0.71 0.25
H -2.31 1.02 -2.27
H -2.17 -0.64 -2.83
H -0.75 0.41 -2.82
H 0.44 -2.20 -1.46
H -0.72 -2.57 1.15
H 0.95 -4.12 0.35
H -0.66 2.97 0.87
H -0.96 2.56 -0.84
H 1.77 2.76 0.52
H 1.46 2.93 -1.23
H 1.95 0.46 -0.01

Changing bonds at start, saddle and product (Å; atoms numbered as listed): C6–F8 1.43, 2.35, 3.47; N7–H21 1.01, 1.02, 1.68; F8–H21 2.64, 2.20, 0.95